Lowest calculated barriers found (gas phase, electronic energies; reactants and products apart; closed-shell steps only)

From N#CCC1C=C(O)C1

| product | reaction energy (kcal/mol) | barrier (kcal/mol) | kind |
|---|---|---|---|
| C=C(O)/C=C/CC#N | -8.9 ± 0.6 | 36.8 ± 0.6 | ring opening |
| N#CCC1CC(=O)C1 | -12.8 ± 0.6 | 67.7 ± 0.6 |  |
| O=C1C[C@H]2C[C]N[C@@H]12 | +26.0 ± 0.6 | 67.7 ± 0.6 |  |
| CC(C=C=O)CC#N | -12.3 ± 0.6 | 75.3 ± 0.6 |  |
| CC#N.O=C1C=CC1 | +11.7 ± 0.6 | 92.6 ± 0.6 |  |
| N=C=CC1C=C(O)C1 | +27.5 ± 0.6 | 93.8 ± 0.6 |  |

From C[C@H]1C(=O)C[C@@H](O)N=C1N=O

| product | reaction energy (kcal/mol) | barrier (kcal/mol) | kind |
|---|---|---|---|
| CC(C(=N)N=O)C(=O)CC=O | +9.2 ± 2.1 | 49.1 ± 2.1 |  |
| CC1=C(O)CC(O)N=C1N=O | +5.4 ± 0.8 | 67.5 ± 0.8 | [1,3] hydrogen shift |
| CC1C(=O)CC(O)=N/C1=N/O | -32.7 ± 0.8 | 69.6 ± 0.8 | [1,5] hydrogen shift |
| C=C1O[C@@H](O)N=C(N=O)[C@H]1C | +15.5 ± 2.1 | 69.8 ± 2.1 | [1,3] shift of a group |
| C[C@H]1C(=O)[C@@H]2[C@@H](O)N2/C1=N\O | +2.7 ± 0.8 | 79.9 ± 2.1 |  |

From CC1=C(CS)C1.NC(=O)CCF

| product | reaction energy (kcal/mol) | barrier (kcal/mol) | kind |
|---|---|---|---|
| C[C@]1(OC(=N)CCF)C[C@@H]1CS | -23.3 ± 0.8 | 30.6 ± 0.8 | addition |
| C[C@H]1C[C@]1(CS)OC(=N)CCF | -22.8 ± 0.8 | 30.7 ± 0.8 | addition |
| CC1=C(CSC(N)=O)C1.CCF | -3.6 ± 0.8 | 80.1 ± 0.8 |  |

From COC1C=C(C(=O)O)C1

| product | reaction energy (kcal/mol) | barrier (kcal/mol) | kind |
|---|---|---|---|
| C=C(/C=C/OC)C(=O)O | -11.0 ± 0.4 | 25.5 ± 0.4 | ring opening |
| C=O.O=C(O)C1C=CC1 | +13.3 ± 0.4 | 52.5 ± 0.4 | loss of formaldehyde |
| COC1C=CC1.O=C=O | -2.3 ± 0.4 | 72.6 ± 0.4 | loss of carbon dioxide |

From CC#C[Si](C)(CC)OC

| product | reaction energy (kcal/mol) | barrier (kcal/mol) | kind |
|---|---|---|---|
| C=C.CC=C=[Si](C)OC | +63.5 ± 0.6 | 69.8 ± 0.7 | loss of ethylene |
| CC[Si]1(C)C=C(C)CO1 | -23.1 ± 0.6 | 79.1 ± 2.1 |  |
| C=O.CC=C=[Si](C)CC | +77.4 ± 0.6 | 79.4 ± 0.7 | loss of formaldehyde |
| C=O.CC#C[SiH](C)CC | +51.1 ± 0.6 | 80.5 ± 0.6 | loss of formaldehyde |
| C.C=C=C=[Si](CC)OC | +59.1 ± 0.6 | 86.0 ± 0.6 | loss of methane |
| C#CC.C=[Si](CC)OC | +65.6 ± 0.6 | 89.8 ± 0.6 |  |
| C=C=C=[Si](C)OC.CC | +59.1 ± 0.6 | 90.5 ± 0.7 | loss of ethane |

From CCC1C=C(C(N)=O)C1

| product | reaction energy (kcal/mol) | barrier (kcal/mol) | kind |
|---|---|---|---|
| C=C(/C=C/CC)C(N)=O | -8.5 ± 0.6 | 33.3 ± 0.6 | ring opening |
| C=C(/C=C\CC)C(N)=O | -7.0 ± 0.6 | 38.4 ± 0.7 | ring opening |
| CCC1C=C(C(=N)O)C1 | +9.8 ± 0.6 | 45.2 ± 0.6 | [1,3] hydrogen shift |